Isomers, calculated energies in kJ/mol (gas phase, electronic energies; best shapes found)

C/C=N/C(C)=C=O  0
C=C/N=C(/C)C=O  3 ± 2
C=C/N=C(/C)[C]O  230 ± 2

---

CC/C=C/C(O)=[OH+]  0
C/C=C/CC(O)=[OH+]  6 ± 1
C/C=C/[CH+]C(O)O  142 ± 1
C=C(O)[OH+]/C=C/C  224 ± 1

---

CC(=S)C(CP)C(C)C  0
CC(C)[C@@]1([C@H](C)S)CP1  5 ± 3
C/C(S)=C(\CP)C(C)C  9 ± 3
C=C(C(C)C)C(C)(P)S  25 ± 3

---

C=C1N=C(SC)C1=C  0
C#CC(=C)C(=N)SC  12 ± 2
C#CC(=C)/N=C/SC  31 ± 2
C=C1N/C(=[S+]\[CH2-])C1=C  167 ± 2

---

CC(O)(C=O)CC(O)=S  0
CC(C=O)(CO)C(=O)S  11 ± 3
CC(C=O)(CO)C(O)=S  24 ± 3
C[C@@]1(C(O)=S)CO[C@@H]1O  56 ± 3

---

ClCC1=NCSCC1Cl  0
Cl/C=C1/NCSCC1Cl  32 ± 3
CC(Cl)/C(CCl)=N\C=S  52 ± 3
C=N[C@@]1(CCl)SC[C@@H]1Cl  62 ± 3
C=N[C@@]1(CCl)SC[C@H]1Cl  69 ± 3
C=N/C(=C/Cl)C(Cl)CS  94 ± 3
C=N/C(=C\Cl)C(Cl)CS  95 ± 3
C=N[C@@H](CCl)[C@@H](Cl)C=S  99 ± 3

---

CS/N=C(\C)C(C)=O  0
CS/N=C(\C)CC=O  37 ± 2
CS/N=C(\C)C1CO1  137 ± 2

---

N#[N+][C-]1C=CCC=C1  0
C#C/C(=C\C=C)N=N  178 ± 2
N=NC1=C=CCC=C1  226 ± 2

---

C=C1OCCC=C1N  0
N[C][C@@]12C[C@@H]1CCO2  176 ± 2
NC1=C2CC1CCO2  259 ± 2

---

C=C/C(Cl)=N/C(=O)CO  0
C=C/C(Cl)=N\C(=O)CO  3 ± 3
O=C(CO)N1CC=C1Cl  62 ± 3
O=C1CO[C@@H]2CN1[C@H]2Cl  97 ± 3
O/C=C(/O)N1CC=C1Cl  165 ± 3
[O-]/C(=C\O)[N+]1=C(Cl)CC1  178 ± 3
OC[C@@]1(O)N2C=C[C@@]21Cl  232 ± 3